Isomers by computed energy, eV (gas phase, electronic energies; best shapes found; ±0.03 eV)

CC[C@H]1/C(=C/C#N)[C@@H]1C  0.00
CCC1=CC/1=C/C=N\C  1.63
CCC1C/C1=C\C1=NC1  1.75
CC/C(C=C1C=C1)=N\C  1.85
C/N=C/[C@H]1CC[C@@H]2C=C21  1.85
CCC1C=C1C=C=NC  1.92

---

C/C(=C\B(O)O)C(F)F  0.00
C/C(=C\F)C(F)B(O)O  0.49
C[C@@]1(F)[C@@H](B(O)O)[C@H]1F  0.61
C[C@H](C(F)F)[C@H]1OB1O  1.43